Loss of water, calculated barrier and reaction energy (gas phase, no zero-point energy; products apart; closed-shell steps only; ±0.6 kcal/mol)

(barrier, reaction energy; kcal/mol)
CN1NC[C@@H](O)[C@@H]1[C@H](N)O → CN1NC[C@@H](O)[C@@H]1C=N.O: 55, 14
CPN(O)C(C)C → CPN=C(C)C.O: 51, -30
CC[C@@H](N)[C@@](O)(C=O)COC → CCC(N)/C(C=O)=C\OC.O: 78, 8
CNC(C)(O)CPN → C/N=C(\C)CPN.O: 52, 10
CPN(O)C(C)C → C/P=N/C(C)C.O: 49, -25
O=C1CSC1CCO → C=CC1SCC1=O.O: 70, 14